Calculated start, saddle point and product (gas phase, no zero-point energy; from a machine-learned potential, ±3 kJ/mol)

CB1[C@H](C)NCO[C@@H]1C → C=COCNC(C)BC

Reactant (Å):
C -2.1 0.3 -0.7
B -0.6 0.3 -0.1
C 0.6 0.8 -0.9
C 1.0 -0.1 -2.1
N 1.8 1.0 -0.1
C 1.5 1.1 1.3
O 1.0 -0.1 1.8
C -0.4 -0.3 1.3
C -0.7 -1.8 1.5
H -2.1 -0.1 -1.8
H -2.8 -0.3 -0.2
H -2.4 1.3 -0.8
H 0.3 1.8 -1.3
H 1.2 -1.1 -1.8
H 0.1 -0.1 -2.8
H 1.8 0.3 -2.6
H 2.5 0.3 -0.3
H 0.9 1.9 1.5
H 2.5 1.2 1.9
H -1.1 0.3 2.0
H -0.1 -2.3 0.8
H -0.5 -2.1 2.5
H -1.8 -2.0 1.2

Transition state (Å), 137 kJ/mol above it:
C -2.1 0.1 -0.6
B -0.6 -0.3 -0.1
C 0.7 0.5 -0.8
C 1.2 -0.2 -2.0
N 1.8 0.7 0.1
C 1.5 1.2 1.4
O 0.7 0.3 2.2
C -0.5 -0.1 1.6
C -0.7 -1.4 1.3
H -2.3 -0.2 -1.7
H -2.9 -0.3 -0.0
H -2.2 1.2 -0.6
H 0.3 1.4 -1.0
H 1.6 -1.2 -1.8
H 0.3 -0.4 -2.7
H 1.9 0.4 -2.5
H 2.4 -0.1 0.2
H 0.9 2.1 1.2
H 2.3 1.5 2.0
H -1.4 0.6 1.9
H -0.4 -1.5 -0.3
H 0.1 -2.1 1.5
H -1.7 -1.8 1.3

Product (Å), at 99 kJ/mol:
C -1.9 -0.7 -0.9
B -0.4 -0.7 -0.3
C 0.5 0.5 -0.7
C 0.9 0.3 -2.2
N 1.8 0.7 0.0
C 1.7 1.1 1.3
O 0.9 0.2 2.2
C -0.4 0.2 1.8
C -1.1 -1.0 1.9
H -1.8 -0.7 -2.0
H -2.5 -1.6 -0.6
H -2.5 0.2 -0.6
H 0.0 1.5 -0.6
H 1.4 -0.7 -2.3
H -0.0 0.3 -2.8
H 1.6 1.1 -2.5
H 2.3 -0.2 -0.0
H 1.2 2.1 1.4
H 2.6 1.2 1.8
H -0.9 1.1 1.6
H 0.2 -1.7 -0.2
H -0.6 -1.9 2.2
H -2.1 -1.0 1.7

Bond lengths, start to saddle to product (Å; atoms in order): B2-C8 1.57, 1.75, 2.30; C9-H21 1.09, 1.68, 2.50; B2-H21 2.80, 1.25, 1.20


CC(=N)P(C)C.[N-]=[N+]=[N-] → C=C(N)P(C)C.[N-]=[N+]=[N-] (hydrogen shift, carried by another molecule)

Reactant (Å):
C -0.9 -0.2 1.1
C -0.2 1.0 1.7
N -2.2 -0.4 1.1
P 0.1 -1.6 0.5
C 1.7 -0.7 0.0
C -0.7 -1.7 -1.2
H 0.6 0.7 2.4
H -1.0 1.6 2.3
H 0.2 1.6 0.9
H -2.7 0.4 1.6
H 1.5 0.2 -0.5
H 2.2 -1.4 -0.6
H 2.3 -0.5 0.9
H -1.7 -2.0 -1.0
H -0.6 -0.8 -1.7
H -0.2 -2.5 -1.7
N -0.1 1.4 -2.5
N 0.4 2.0 -1.7
N 1.0 2.6 -0.9

Transition state (Å), 120 kJ/mol above it:
C -0.5 -0.0 1.2
C 0.1 1.0 2.0
N -1.8 -0.1 0.8
P 0.4 -1.5 0.7
C 2.1 -0.8 0.4
C -0.1 -1.6 -1.0
H 1.1 0.9 2.2
H -0.5 1.8 2.4
H -0.7 1.5 -0.3
H -2.3 0.7 1.3
H 2.0 0.1 -0.2
H 2.7 -1.5 -0.2
H 2.6 -0.5 1.3
H -1.2 -1.8 -1.0
H 0.1 -0.8 -1.6
H 0.3 -2.5 -1.5
N -2.4 1.2 -2.7
N -1.6 1.5 -1.9
N -0.7 2.0 -1.2

Product (Å), at -9 kJ/mol:
C -0.4 0.2 1.5
C -0.3 0.3 2.9
N -1.1 1.1 0.7
P 0.5 -1.2 0.8
C 1.8 -0.3 -0.2
C -0.6 -1.7 -0.6
H 0.2 -0.5 3.5
H -0.8 1.1 3.4
H -0.7 1.2 -0.2
H -1.4 1.9 1.2
H 1.4 0.5 -0.8
H 2.3 -1.1 -0.8
H 2.6 0.1 0.5
H -1.6 -2.0 -0.1
H -0.8 -0.8 -1.3
H -0.2 -2.5 -1.1
N -0.6 0.4 -3.9
N -0.4 1.1 -3.0
N -0.2 1.7 -2.0

Bond lengths, start to saddle to product (Å; atoms in order): C2-H9 1.10, 2.50, 3.28; N3-H9 3.12, 2.26, 1.03


O[C@@H]1NN[C@H]2C[C@@H]1C2 → NN[C@H]1C[C@@H](C=O)C1

Reactant (Å):
O -0.5 -1.3 -1.8
C -0.1 -1.2 -0.5
N -1.2 -1.0 0.4
N -1.4 0.3 0.8
C -0.2 1.1 0.7
C 0.3 1.2 -0.7
C 1.0 -0.2 -0.4
C 1.1 0.3 1.1
H -1.4 -1.8 -1.8
H 0.3 -2.2 -0.3
H -1.0 -1.6 1.3
H -2.1 0.7 0.2
H -0.3 2.1 1.3
H -0.4 1.2 -1.5
H 1.1 2.0 -0.9
H 1.9 -0.5 -0.9
H 1.9 0.9 1.2
H 1.0 -0.5 1.8

Transition state (Å), 164 kJ/mol above it:
O -0.4 -1.7 -1.8
C 0.1 -1.4 -0.6
N -1.2 -0.9 0.1
N -1.3 0.3 0.9
C -0.2 1.1 0.7
C 0.3 1.1 -0.8
C 1.1 -0.2 -0.5
C 1.1 0.3 1.0
H -1.4 -1.1 -1.1
H 0.6 -2.2 0.0
H -1.6 -1.7 0.6
H -2.1 0.8 0.5
H -0.3 2.0 1.2
H -0.5 1.1 -1.6
H 1.0 2.0 -1.0
H 2.0 -0.4 -1.0
H 2.0 1.0 1.2
H 1.0 -0.4 1.8

Product (Å), at 27 kJ/mol:
O 0.2 -1.8 -2.0
C 0.8 -1.5 -1.0
N -1.6 -0.8 0.5
N -1.4 0.6 1.0
C -0.1 1.1 0.6
C 0.3 1.0 -0.9
C 1.3 -0.2 -0.5
C 1.0 0.1 1.0
H -2.0 -0.8 -0.4
H 1.2 -2.4 -0.4
H -2.3 -1.2 1.1
H -2.2 1.2 0.7
H -0.1 2.1 1.0
H -0.5 0.7 -1.6
H 0.7 1.9 -1.3
H 2.3 -0.0 -0.9
H 1.9 0.6 1.5
H 0.7 -0.8 1.6

Bond lengths, start to saddle to product (Å; atoms in order): O1-H9 0.96, 1.38, 2.81; C2-N3 1.46, 1.58, 3.00; N3-H9 2.39, 1.20, 1.01